Computed reactions, easiest found (gas phase, no zero-point energy; products apart; ±0.6 kcal/mol)

Start: OBC1CCP(CF)O1
→ OB1CCCP(CF)O1: Ea = 43 kcal/mol, energy change -50 kcal/mol
→ BO.FCP1CC=CO1: Ea = 53 kcal/mol, energy change 32 kcal/mol
→ C=P1(F)CCC(BO)O1: Ea = 58 kcal/mol, energy change -15 kcal/mol
→ OB1OC1CCPCF: Ea = 60 kcal/mol, energy change 12 kcal/mol
→ OBC(O)CC/P=C/F: Ea = 66 kcal/mol, energy change 32 kcal/mol
→ OBC(F)P1CCCO1: Ea = 74 kcal/mol, energy change -2 kcal/mol
→ OB/C=C/CP(O)CF: Ea = 74 kcal/mol, energy change 5 kcal/mol
→ O/B=C\CCP(O)CF: Ea = 85 kcal/mol, energy change 32 kcal/mol
Start: C[C@@H](N)[C@](C)(Cl)CF
→ C/C(=C/F)C(C)N.Cl: Ea = 52 kcal/mol, energy change 20 kcal/mol
→ C[C@@H](N)[C@@](C)(F)CCl: Ea = 54 kcal/mol, energy change -3 kcal/mol
→ CC(C)(CF)C(N)Cl: Ea = 57 kcal/mol, energy change -4 kcal/mol
→ C=CC(C)(Cl)CF.N: Ea = 72 kcal/mol, energy change 17 kcal/mol
Start: F[B-](F)(F)/[NH+]=C\Br
→ F.FB(F)/N=C\Br: Ea = 38 kcal/mol, energy change 35 kcal/mol
→ FB(F)NC(F)Br: Ea = 43 kcal/mol, energy change 9 kcal/mol
→ FB(F)F.N#CBr.[H][H]: Ea = 100 kcal/mol, energy change 42 kcal/mol